Calculated reaction path (electronic energies, gas phase; machine-learned potential, ±0.6 kcal/mol)

CC/C=C1/CBCC1 → C=C1CCBC1CC ([1,3] shift of a group)

Start (Å)
C 2.1 1.6 1.8
C 0.7 1.6 1.1
C 0.1 0.2 1.1
C -0.2 -0.5 -0.0
C -0.8 -1.9 0.0
B -1.8 -1.9 -1.2
C -1.5 -0.6 -2.1
C -0.2 -0.0 -1.5
H 2.5 2.6 1.8
H 2.0 1.2 2.8
H 2.8 1.0 1.2
H 0.0 2.2 1.7
H 0.8 2.0 0.1
H 0.0 -0.3 2.0
H -1.2 -2.2 1.0
H -0.0 -2.6 -0.3
H -2.6 -2.7 -1.5
H -1.5 -0.7 -3.1
H -2.3 0.1 -1.8
H 0.7 -0.4 -2.0
H -0.1 1.1 -1.5

Saddle point (Å), 17.8 kcal/mol above the start
C 0.9 2.0 1.6
C -0.4 1.4 0.9
C -0.3 -0.1 0.8
C 0.5 -0.9 -0.0
C 0.2 -2.2 -0.1
B -1.2 -1.1 -0.4
C -0.8 -0.4 -1.8
C 0.7 -0.2 -1.4
H 0.8 3.0 1.6
H 0.9 1.6 2.6
H 1.8 1.7 1.1
H -1.3 1.7 1.4
H -0.4 1.8 -0.2
H -0.6 -0.6 1.8
H -0.1 -2.8 0.8
H 0.6 -2.8 -0.9
H -2.1 -1.6 0.0
H -0.9 -1.0 -2.7
H -1.2 0.6 -2.0
H 1.4 -0.8 -2.0
H 1.1 0.8 -1.4

Product (Å), 1.9 kcal/mol from the start
C 0.7 1.2 2.0
C -0.4 1.1 1.0
C -0.6 -0.3 0.5
C 0.5 -0.8 -0.3
C 1.5 -1.7 0.1
B -1.8 -0.2 -0.6
C -1.1 -0.3 -2.0
C 0.4 -0.3 -1.7
H 0.9 2.3 2.3
H 0.6 0.6 2.9
H 1.7 0.9 1.5
H -1.3 1.5 1.5
H -0.2 1.8 0.2
H -0.8 -0.9 1.4
H 1.5 -2.1 1.1
H 2.2 -2.0 -0.6
H -2.9 -0.0 -0.4
H -1.4 -1.3 -2.4
H -1.4 0.4 -2.8
H 1.0 -0.9 -2.4
H 0.8 0.8 -1.7

Bond lengths, start to saddle to product (Å; atoms in order): C5–B6 1.56, 1.85, 3.63; C3–B6 3.65, 1.75, 1.57